Computed reactions and their energies (gas phase, electronic energies; products apart; closed-shell steps only; ±3 kJ/mol)

reaction, reaction energy (kJ/mol)
O=C(Cl)[C@]1(S)NC[C@@H]2C[C@@H]21>>O=C(Cl)[C@]1([S-])[NH2+]C[C@@H]2C[C@@H]21  59
O=C(Cl)[C@]1(S)NC[C@@H]2C[C@@H]21>>Cl.SC1=NC[C@@H]2C[C@H]12.[C-]#[O+]  70
O=C(Cl)[C@]1(S)NC[C@@H]2C[C@@H]21>>O=C(Cl)C1=NC[C@@H]2C[C@H]12.S  60
O=C(Cl)[C@]1(S)NC[C@@H]2C[C@@H]21>>O[C@@]1(Cl)S[C@]12NC[C@@H]1C[C@@H]12  56
O=C(Cl)[C@]1(S)NC[C@@H]2C[C@@H]21>>O=C(Cl)[C@]12NCCC[C@H]1S2  -50
O=C(Cl)[C@]1(S)NC[C@@H]2C[C@@H]21>>O=C(Cl)C(=S)NCC1CC1  3
C/C=C(\O)CN(C)SC>>C=C(O)CC.C=NSC  66
C/C=C(\O)CN(C)SC>>CCC(=O)CN(C)SC  -28
CCN1COCC(C)(Cl)C1>>[CH]N(CC)CC(C)(Cl)CO  180
CCN1COCC(C)(Cl)C1>>CCN1COC=C(C)C1.Cl  66
CCN1COCC(C)(Cl)C1>>CCN1COCC(CCl)C1  37
CCN1COCC(C)(Cl)C1>>C=C.CC1(Cl)CNCOC1  83
CCN1COCC(C)(Cl)C1>>CCN(C=O)CC(C)(C)Cl  -78